Loss of fluoromethane: 5 computed examples (gas phase, no zero-point energy; products apart; closed-shell steps only; machine-learned potential)

barrier, reaction energy in kJ/mol
CCC(C)F → C=CC.CF: 458 ± 2, 129 ± 1
CCC(C)CF → C/C=C\C.CF: 392 ± 9, 109 ± 2
C/C=C(/C)C(C)(Cl)CF → C=C/C(C)=C(\C)Cl.CF: 337 ± 3, 81 ± 3
CCC(C)CF → C=CCC.CF: 447 ± 2, 115 ± 2
C=C(CF)NOOC → C=C=NOOC.CF: 448 ± 9, 142 ± 2